Computed reactions, easiest found (gas phase, no zero-point energy; products apart, ions in contact; closed-shell steps only)

Reactions of C[SiH2]C(C)(C)C(C)O

| product | barrier (kJ/mol) | reaction energy (kJ/mol) | kind |
|---|---|---|---|
| C=CC(C)(C)[SiH2]C.O | 289 ± 2 | 55 ± 2 | loss of water |
| CC=O.C[SiH2]C(C)C | 351 ± 2 | 57 ± 2 | loss of acetaldehyde |

Reactions of CSN/C(O)=C/O

| product | barrier (kJ/mol) | reaction energy (kJ/mol) | kind |
|---|---|---|---|
| C=S.N=C(O)CO | 130 ± 2 | 21 ± 2 |  |
| CS[NH2+]/C([O-])=C/O | 184 ± 2 | 114 ± 2 | [1,3] hydrogen shift |
| CS/N=C(\O)CO | 225 ± 2 | -51 ± 2 | [1,3] hydrogen shift |
| CS[N-]/C([OH2+])=C/O | 277 ± 2 | 259 ± 2 | [1,3] hydrogen shift |

Reactions of C=COCC(C)SC

| product | barrier (kJ/mol) | reaction energy (kJ/mol) | kind |
|---|---|---|---|
| C=C(C)SC.CC=O | 208 ± 2 | 14 ± 2 | loss of acetaldehyde |
| C=CCOC=C.CS | 325 ± 3 | 109 ± 2 | loss of methanethiol |
| C#C.CSC(C)CO | 351 ± 2 | 139 ± 2 | loss of acetylene |
| CS[C@@H]1CO[C@@H](C)C1 | 379 ± 3 | -66 ± 2 |  |

Reactions of [OH2+]Cc1ccc(Cl)cc1

| product | barrier (kJ/mol) | reaction energy (kJ/mol) | kind |
|---|---|---|---|
| OCC1C=C[C+](Cl)C=C1 | 124 ± 3 | 33 ± 3 | [1,3] hydrogen shift |

Reactions of C[C@@](N)(Cl)[C@@H](O)C=O

| product | barrier (kJ/mol) | reaction energy (kJ/mol) | kind |
|---|---|---|---|
| CC(=[NH2+])C(O)C=O.[Cl-] | 91 ± 2 | 33 ± 2 | dissociation |
| C=C(N)C(O)C=O.Cl | 98 ± 2 | 85 ± 2 | loss of hydrogen chloride |
| CC(=N)Cl.O/C=C\O | 184 ± 2 | 112 ± 2 |  |
| C[C@]1(Cl)N[C@H](O)[C@@H]1O | 207 ± 2 | 50 ± 2 |  |

Reactions of CCN[C@@H](O)C[C@@H](C)N

| product | barrier (kJ/mol) | reaction energy (kJ/mol) | kind |
|---|---|---|---|
| CC(N)CC=O.CCN | 179 ± 3 | 67 ± 3 |  |
| CC/N=C/CC(C)N.O | 218 ± 3 | 52 ± 3 | loss of water |
| C.CCNC(O)CC=N | 378 ± 9 | 77 ± 3 | loss of methane |